Easiest reactions found, calculated (gas phase, electronic energies; ±2 kJ/mol)

Start: CN1O[C@@H](S)C[C@H]1N

| product | barrier (kJ/mol) | reaction energy (kJ/mol) |
|---|---|---|
| CN(O)C(N)CC=S | 146 | 44 |
| C=N[C@H](N)C[C@@H](O)S | 256 | -101 |